Computed reactions, easiest found (electronic energies, gas phase; products apart; closed-shell steps only)

reaction, barrier, reaction energy (kcal/mol)
CC/C(SC)=C(\O)C1CO1 >> CC/C(SC)=C(\O)C(C)=O  59.5 ± 2.2  -28.2 ± 0.7
N/C=C(\N)OCBr >> N=C[C-]([NH3+])OCBr  36.9 ± 0.5  35.4 ± 0.5
C=CC1(C)CC(=S)O1 >> C=CC(=C)C.O=C=S  31.5 ± 2.1  -17.2 ± 0.6
C=CC1(C)CC(=S)O1 >> C=C1OC(C)=CCS1  44.0 ± 0.6  -4.6 ± 0.6
CCC1(CC)CC1Cl >> C=CC(Cl)(CC)CC  46.9 ± 0.6  -8.8 ± 0.6
CCC1(CC)CC1Cl >> CCC(/C=C/Cl)CC  66.3 ± 2.1  -6.4 ± 0.6
CCC1(CC)CC1Cl >> C=C(Cl)C(CC)CC  69.9 ± 2.1  -9.0 ± 0.6
CCC1(CC)CC1Cl >> CCC(CC)=C(C)Cl  70.1 ± 0.6  -11.4 ± 0.6
CCC1(CC)CC1Cl >> C/C=C(/CC)C(C)Cl  73.4 ± 2.1  -10.2 ± 0.6
CCC1(CC)CC1Cl >> CCC1(CC)C=C1.Cl  78.0 ± 0.6  42.8 ± 0.6
CCC1(CC)CC1Cl >> C=C(CC)C(Cl)CC  86.1 ± 2.1  -10.1 ± 0.6
C=C/N=C(\C)CCBO >> C=CNC1(C)CCBO1  37.8 ± 0.6  -3.9 ± 0.6
C=C/N=C(\C)CCBO >> C=C(CCBO)/N=C\C  40.9 ± 0.6  2.2 ± 0.6
C=C/N=C(\C)CCBO >> C/C=N/[C@@]1(C)C[C@H]1BO  86.1 ± 0.6  8.7 ± 0.6
C=C/N=C(\C)CCBO >> C.C=C/N=C1/CCBO1  87.3 ± 0.6  8.5 ± 0.6
CN1C(=O)N1C >> C/N=N/C.[C-]#[O+]  36.1 ± 0.4  -12.0 ± 0.4
CN1C(=O)N1C >> C=NC(=O)NC  38.0 ± 2.0  -49.5 ± 0.4
CN1C(=O)N1C >> C=N/C(O)=N\C  44.8 ± 2.0  -32.1 ± 0.4
CN1C(=O)N1C >> C=NC(=O)N=C.[H][H]  51.2 ± 0.4  -1.7 ± 0.4
CCC(Cl)C1=CB1 >> C/C=C/C1=CB1.Cl  53.0 ± 0.5  17.0 ± 0.5
CCC(Cl)C1=CB1 >> BCCC(Cl)C#C  59.9 ± 0.5  22.5 ± 0.5
CCC(Cl)C1=CB1 >> C=C.Cl/C=C1/BC1  73.3 ± 0.5  49.8 ± 0.5
CCC(Cl)C1=CB1 >> B=C1CCCC1Cl  74.0 ± 0.5  10.1 ± 0.5
CCC(Cl)C1=CB1 >> ClC1CCB2C=C21.[H][H]  84.0 ± 0.5  53.2 ± 0.5
C=CSC(C)(N)S >> CC(N)=S.CC=S  29.0 ± 0.5  1.2 ± 0.5
C=CSC(C)(N)S >> C=CS.CC(N)=S  31.1 ± 0.5  3.9 ± 0.5
C=CSC(C)(N)S >> CC(=N)S.CC=S  33.5 ± 0.5  11.3 ± 0.5
C=CSC(C)(N)S >> C=CSC(C)=N.S  40.2 ± 0.5  10.9 ± 0.5
C=CSC(C)(N)S >> C=C(N)S.CC=S  45.9 ± 0.5  18.0 ± 0.5
C=CSC(C)(N)S >> CC1(N)SCCS1  61.0 ± 0.5  -19.3 ± 0.5